Calculated reaction path (electronic energies, gas phase; machine-learned potential, ±0.7 kcal/mol)

C=C=C1CC(=C)CCN1C → C=CC1=CC(=C)CCN1C ([1,3] hydrogen shift)

Reactant (Å):
C 3.18 -1.12 0.03
C 1.95 -0.70 -0.13
C 0.71 -0.34 -0.39
C -0.40 -1.36 -0.48
C -1.60 -0.90 0.31
C -2.18 -1.64 1.25
C -2.01 0.50 -0.04
C -0.83 1.44 0.12
N 0.32 0.99 -0.66
C 1.41 1.95 -0.60
H 3.61 -1.24 1.02
H 3.81 -1.36 -0.82
H -0.69 -1.45 -1.53
H -0.05 -2.32 -0.13
H -1.83 -2.63 1.48
H -3.04 -1.27 1.80
H -2.35 0.54 -1.08
H -2.83 0.83 0.60
H -1.09 2.44 -0.23
H -0.56 1.52 1.18
H 1.04 2.92 -0.92
H 1.83 2.04 0.41
H 2.21 1.64 -1.28

Transition state (Å), 63.4 kcal/mol above it:
C 3.01 -1.06 -0.43
C 1.75 -1.02 -0.89
C 0.60 -0.27 -0.58
C -0.43 -1.28 -0.52
C -1.60 -0.93 0.32
C -2.20 -1.71 1.21
C -2.03 0.49 0.01
C -0.88 1.47 0.22
N 0.39 1.04 -0.35
C 1.50 1.93 -0.11
H 3.37 -0.41 0.36
H 3.70 -1.80 -0.80
H -0.70 -1.65 -1.51
H 0.74 -2.08 -0.69
H -1.85 -2.72 1.39
H -3.06 -1.37 1.77
H -2.34 0.53 -1.04
H -2.87 0.80 0.63
H -1.14 2.45 -0.20
H -0.73 1.61 1.30
H 1.25 2.93 -0.48
H 1.73 2.01 0.96
H 2.38 1.57 -0.64

Product (Å), at -15.1 kcal/mol:
C 3.09 -0.71 -0.44
C 1.84 -1.12 -0.68
C 0.56 -0.48 -0.33
C -0.49 -1.32 -0.10
C -1.81 -0.86 0.27
C -2.82 -1.69 0.59
C -1.98 0.63 0.24
C -0.69 1.31 0.65
N 0.41 0.88 -0.20
C 1.46 1.85 -0.42
H 3.33 0.23 0.03
H 3.92 -1.35 -0.71
H -0.32 -2.39 -0.20
H 1.71 -2.10 -1.12
H -2.68 -2.77 0.57
H -3.79 -1.31 0.87
H -2.23 0.95 -0.78
H -2.80 0.94 0.90
H -0.78 2.40 0.56
H -0.47 1.08 1.70
H 0.99 2.80 -0.69
H 2.08 2.02 0.46
H 2.09 1.54 -1.25

Changing bonds at start, saddle and product (Å; atoms numbered as listed): C4–H14 1.09, 1.42, 2.55; C2–H14 2.57, 1.47, 1.08


C=NC(OC)/C(C)=C/C → C=N/C=C(/C)CC.C=O (loss of formaldehyde)

Reactant (Å):
C 0.39 -1.17 -2.74
N 0.42 -1.29 -1.48
C 0.94 -0.15 -0.74
O 2.03 -0.57 0.06
C 1.66 -1.47 1.09
C -0.12 0.56 0.07
C 0.41 1.74 0.83
C -1.39 0.13 0.09
C -2.54 0.73 0.83
H 0.72 -0.27 -3.26
H 0.01 -1.99 -3.34
H 1.39 0.58 -1.43
H 1.01 -0.99 1.82
H 1.17 -2.35 0.69
H 2.59 -1.76 1.58
H 0.97 2.40 0.16
H -0.37 2.32 1.31
H 1.12 1.41 1.60
H -1.62 -0.75 -0.50
H -3.33 1.03 0.15
H -2.26 1.60 1.43
H -2.97 -0.01 1.51

Transition state (Å), 46.6 kcal/mol above it:
C 0.65 -1.18 -3.02
N 0.04 -0.90 -1.94
C 0.51 0.21 -1.23
O 1.81 -0.75 -0.07
C 1.22 -1.42 0.88
C -0.25 0.76 -0.21
C 0.20 2.04 0.43
C -1.07 -0.14 0.50
C -1.84 0.26 1.72
H 1.50 -0.59 -3.38
H 0.33 -2.03 -3.61
H 1.28 0.82 -1.70
H 0.02 -0.94 0.98
H 0.99 -2.47 0.68
H 1.56 -1.21 1.90
H 0.85 2.59 -0.25
H -0.65 2.68 0.68
H 0.76 1.84 1.34
H -1.49 -0.95 -0.09
H -2.73 0.83 1.43
H -1.25 0.89 2.38
H -2.17 -0.61 2.28

Product (Å), at 4.2 kcal/mol:
C 0.15 -0.77 -3.00
N -0.19 -0.70 -1.77
C 0.24 0.42 -1.05
O 3.33 -1.51 -0.47
C 2.32 -1.62 0.18
C -0.07 0.61 0.24
C 0.41 1.82 0.97
C -0.91 -0.36 1.01
C -2.32 0.18 1.29
H 0.74 0.01 -3.49
H -0.15 -1.63 -3.58
H 0.85 1.16 -1.58
H -0.42 -0.57 1.97
H 1.45 -2.17 -0.20
H 2.22 -1.16 1.17
H 1.02 2.46 0.32
H -0.42 2.42 1.34
H 1.01 1.54 1.83
H -0.99 -1.30 0.46
H -2.84 0.36 0.35
H -2.29 1.11 1.85
H -2.90 -0.54 1.86

Bond lengths, start to saddle to product (Å; atoms in order): C3–O4 1.41, 1.99, 3.70; C5–H13 1.09, 1.29, 3.43; C8–H13 3.16, 1.44, 1.09


C=NCC1=C(O)CCN1N → NN1CCC(=O)C12CNC2

Reactant (Å):
C 2.78 0.74 1.90
N 2.10 -0.08 1.21
C 0.65 -0.08 1.41
C -0.03 -0.08 0.09
C 0.47 -0.33 -1.13
O 1.74 -0.66 -1.48
C -0.54 -0.03 -2.19
C -1.82 0.01 -1.36
N -1.38 0.39 0.00
N -2.18 -0.15 1.04
H 2.32 1.42 2.62
H 3.85 0.77 1.78
H 0.39 -0.97 1.98
H 0.31 0.79 2.00
H 2.25 -0.67 -0.66
H -0.32 0.93 -2.65
H -0.57 -0.79 -2.98
H -2.25 -1.00 -1.31
H -2.58 0.70 -1.72
H -3.00 0.43 1.13
H -2.50 -1.09 0.78

Transition state (Å), 41.8 kcal/mol above it:
C 2.37 0.93 1.12
N 2.09 -0.34 1.27
C 0.65 -0.50 1.54
C 0.02 -0.09 0.25
C 0.60 -0.37 -0.99
O 1.68 -0.99 -1.22
C -0.35 0.18 -2.04
C -1.68 0.20 -1.28
N -1.30 0.41 0.13
N -2.19 -0.15 1.09
H 1.78 1.67 1.65
H 3.27 1.23 0.60
H 0.44 -1.53 1.82
H 0.37 0.14 2.37
H 2.39 -0.93 0.47
H -0.04 1.18 -2.34
H -0.37 -0.45 -2.93
H -2.17 -0.77 -1.38
H -2.37 0.98 -1.60
H -2.96 0.49 1.19
H -2.56 -1.03 0.74

Product (Å), at -0.6 kcal/mol:
C 1.52 0.63 1.15
N 1.72 -0.72 1.75
C 0.46 -1.19 1.12
C 0.41 0.09 0.24
C 0.84 -0.23 -1.18
O 1.93 -0.63 -1.50
C -0.34 0.02 -2.10
C -1.48 0.26 -1.12
N -0.80 0.86 0.03
N -1.58 0.97 1.21
H 1.13 1.33 1.88
H 2.39 1.04 0.64
H 0.53 -2.15 0.60
H -0.35 -1.23 1.85
H 2.50 -1.16 1.28
H -0.13 0.92 -2.68
H -0.49 -0.81 -2.78
H -1.96 -0.69 -0.84
H -2.25 0.94 -1.49
H -2.13 1.81 1.14
H -2.23 0.19 1.27

Changing bonds at start, saddle and product (Å; atoms numbered as listed): O6–H15 0.97, 1.83, 2.89; C1–C4 3.45, 2.71, 1.53; N2–H15 1.97, 1.04, 1.01